Loss of acetylene: 8 computed examples (gas phase, no zero-point energy; products apart; closed-shell steps only; machine-learned potential)

reaction energy, barrier in eV
C#CC(O)(CC)C(C)(C)C | C#C.CCC(=O)C(C)(C)C | 0.48 ± 0.02 | 3.30 ± 0.02
C=CCCCCOC | C#C.CCCCOC | 1.64 ± 0.01 | 5.03 ± 0.01
C=CCCCC | C#C.CCCC | 1.63 ± 0.01 | 4.94 ± 0.01
C=CCCCP(=O)(OC)OC | C#C.CCCP(=O)(OC)OC | 1.64 ± 0.03 | 5.15 ± 0.03
C=CC(C#CO)CCC | C#C.CCCC=C=CO | 1.31 ± 0.02 | 2.98 ± 0.02
C#CN(C=C)CN | C#C.C=C=NCN | 1.03 ± 0.02 | 2.89 ± 0.02
C#C/C(=N\CS)NCC#N | C#C.N#CCN=C=NCS | 1.24 ± 0.03 | 3.56 ± 0.03
C=CC(O)(C=O)CS | C#C.O/C=C(\O)CS | 1.92 ± 0.02 | 3.06 ± 0.02